Calculated reactions (gas phase, no zero-point energy; relative to separate molecules; from a machine-learned potential)

# CC(=N)C1=CC1.ClC1=CSC1
- C/C([NH-])=C1\C[C@H]1[C@@]1(Cl)C=[S+]C1: Ea = 81 ± 3 kJ/mol
- CC1=C2C[C@H]2[C@H]2SC[C@@]2(Cl)N1: Ea = 93 ± 3 kJ/mol
- CC(=N)C1(C2SC=C2Cl)CC1: Ea = 108 ± 3 kJ/mol

# C=NC(N)C(C)C
- C/N=C/N.C=CC: Ea = 230 ± 2 kJ/mol
- C=N.CC(C)C=N: Ea = 240 ± 2 kJ/mol
- C=N.CC(C)=CN: Ea = 296 ± 2 kJ/mol
- C=NC=C(C)C.N: Ea = 328 ± 2 kJ/mol
- C=NC(=N)C(C)C.[H][H]: Ea = 419 ± 9 kJ/mol
- C=NC=N.CCC: Ea = 434 ± 2 kJ/mol